Lowest calculated barriers found (gas phase, no zero-point energy; from a machine-learned potential, ±0.7 kcal/mol)

Reactions of CCC1[BH-]2[NH2+]C2C(C)=C1C
- CC[C@H]1BNC=C(C)[C@@H]1C: Ea = 43.2 kcal/mol, ΔE = -29.6 kcal/mol